Computed reactions and barriers (gas phase, no zero-point energy; reactants and products apart; closed-shell steps only)

N=C=NCC1[CH2:1][O:2]1.N[CH3:3] → N=C=NCC([CH3:1])[O:2][CH2:3]N (two become one): broken C1–O2, C3–H4; formed C1–H4, O2–C3; activation energy 2.82 ± 0.03 eV; ΔE -1.46 ± 0.03 eV

N=[C:2]=[N:1]CC1CO1.N[CH3:3] → N=[C:2]([NH:1]CC1CO1)[CH2:3]N (addition): broken C3–H4; formed N1–H4, C2–C3; activation energy 3.35 ± 0.03 eV; ΔE -1.12 ± 0.03 eV

---

C=C(C)C[N:1]=[C:2]=N.[BrH:3] → C=C(C)C[NH:1][C:2](=N)[Br:3] (addition): broken Br3–H4; formed N1–H4, C2–Br3; activation energy 0.34 ± 0.02 eV; ΔE -0.91 ± 0.03 eV

---

CN=[C:1]=[NH:2].[SH2:3] → C/N=[C:1](/[NH2:2])[SH:3] (addition): broken S3–H4; formed C1–S3, N2–H4; activation energy 1.16 ± 0.02 eV; ΔE -0.88 ± 0.02 eV

C[N:1]=[C:2]=N.[SH2:3] → C[NH:1][C:2](=N)[SH:3] (addition): broken S3–H4; formed N1–H4, C2–S3; activation energy 1.36 ± 0.02 eV; ΔE -0.90 ± 0.02 eV

---

CO[C:1]1(/C=[N:2]/O)[PH:3]2=[O+][B-:4]12N → CO[C:1]1=C[N:2](O)[B:4](N)O[PH:3]1 (rearrangement): broken C1–B4, P3–B4; formed N2–B4; activation energy 0.79 ± 0.03 eV; ΔE -1.18 ± 0.03 eV

C[O:1][C:2]1(/C=N/O)[B-]2(N)[O+]=[PH:3]21 → C[OH:1].N[B-]12[O+]=[P:3]1=[C:2]2/C=N/O (loss of methanol): broken O1–C2, P3–H4; formed O1–H4; activation energy 2.46 ± 0.03 eV; ΔE 0.31 ± 0.03 eV

COC1(/[CH:1]=[N:2]/[OH:3])[PH]2=[O+][B-]21N → COC1([C:1]#[N:2])[PH]2=[O+][B-]21N.[OH2:3] (loss of water): broken C1–H4, N2–O3; formed O3–H4; activation energy 2.57 ± 0.03 eV; ΔE -1.41 ± 0.03 eV

---

N=[C:2]=[N:1]CCO.c1ccc([OH:3])cc1 → N=[C:2]([NH:1]CCO)[O:3]c1ccccc1 (addition): broken O3–H4; formed N1–H4, C2–O3; activation energy 1.20 ± 0.04 eV; ΔE -1.03 ± 0.04 eV

OCC[N:1]=C=[NH:2].Oc1ccc[cH:3][cH:4]1 → OCC[N:1](C#[N:2])[CH:4]1C(O)=CC=C[CH2:3]1 (addition): broken N2–H5; formed N1–C4, H5–C3; activation energy 1.93 ± 0.04 eV; ΔE 0.40 ± 0.04 eV

N=[C:2]=[N:1]CCO.O[c:3]1cc[cH:4]cc1 → N=[C:2]1[N:1](CCO)[C@@:3]2(O)C=C[C@@H:4]1C=C2 ([4+2] cycloaddition): formed N1–C3, C2–C4; activation energy 2.05 ± 0.04 eV; ΔE 0.38 ± 0.04 eV

N=[C:2]=N[CH2:1]CO.Oc1ccc[cH:3][cH:4]1 → N=[C:2](/N=[CH:1]/CO)[CH:3]1C=CC=C(O)[CH2:4]1 (addition): broken C1–H5; formed C2–C3, H5–C4; activation energy 2.29 ± 0.04 eV; ΔE 0.41 ± 0.04 eV

N=[C:2]=N[CH2:1]CO.Oc1ccc[cH:3][cH:4]1 → N=[C:2](/N=[CH:1]\CO)[CH:3]1C=CC=C(O)[CH2:4]1 (addition): broken C1–H5; formed C2–C3, H5–C4; activation energy 2.45 ± 0.04 eV; ΔE 0.52 ± 0.04 eV

---

OCCC[N:1]=C=[NH:2].[NH3:3] → OCCC[N:1]([C][NH2:2])[NH2:3] (addition): broken N3–H4; formed N1–N3, N2–H4; activation energy 2.75 ± 0.02 eV; ΔE 1.26 ± 0.02 eV

---

N[OH:3].O=C1C=C([CH:1]=[O:2])C(=O)N1 → N[O:3][CH:1](C1=CC(=O)NC1=O)[OH:2] (addition): broken O3–H4; formed C1–O3, O2–H4; activation energy 1.49 ± 0.03 eV; ΔE -0.71 ± 0.03 eV

O=C[C:2]1=[CH:1]C(=O)NC1=O.O[NH2:3] → O=C[C:2]1([NH:3]O)C(=O)NC(=O)[CH2:1]1 (addition): broken N3–H4; formed C1–H4, C2–N3; activation energy 1.76 ± 0.03 eV; ΔE -0.98 ± 0.03 eV

O=CC1=[CH:2]C(=O)NC1=[O:1].O[NH2:3] → O=CC1=C([OH:1])NC(=O)[CH:2]1[NH:3]O (addition): broken N3–H4; formed O1–H4, C2–N3; activation energy 2.86 ± 0.04 eV; ΔE -0.56 ± 0.03 eV

---

CC[C:1](CCN)([CH3:2])[O:3]C → CC[C:1](CCN)=[CH2:2].C[OH:3] (loss of methanol): broken C1–O3, C2–H4; formed O3–H4; activation energy 2.83 ± 0.03 eV; ΔE 0.76 ± 0.03 eV

C[CH2:1][C:2](C)(CCN)[O:3]C → C/[CH:1]=[C:2](/C)CCN.C[OH:3] (loss of methanol): broken C1–H4, C2–O3; formed O3–H4; activation energy 2.94 ± 0.03 eV; ΔE 0.65 ± 0.03 eV

CCC(C)(OC)[CH2:1][CH2:2][NH2:3] → CCC(C)(OC)[CH:1]=[CH2:2].[NH3:3] (loss of ammonia): broken C1–H4, C2–N3; formed N3–H4; activation energy 3.04 ± 0.03 eV; ΔE 0.60 ± 0.03 eV

CC[C:1](C)(CCN)[O:2][CH3:3] → CC[CH:1](C)CCN.[O:2]=[CH2:3] (loss of formaldehyde): broken C1–O2, C3–H4; formed C1–H4; activation energy 3.88 ± 0.09 eV; ΔE 0.52 ± 0.03 eV